Computed reactions and their energies (gas phase, electronic energies; products apart; ±0.3 kcal/mol)

# N#CNC=O

| product | reaction energy (kcal/mol) | kind |
|---|---|---|
| N=C=N.[C-]#[O+] | 9.3 | loss of carbon monoxide |
| N#COC=N | 22.3 | [1,3] shift of a group |
| N#CN=C=O.[H][H] | 26.6 | loss of hydrogen |